Dissociation, calculated barrier (gas phase, electronic energies; closed-shell steps only)

barrier in kcal/mol
C=C1CCNC1(Br)CC>>C=C1CC[NH+]=C1CC.[Br-]  8.0 ± 0.7
COC([O-])c1ccncc1>>C[O-].O=Cc1ccncc1  16.9 ± 0.7
CNSC(C)(OC)C(C)C>>C/[O+]=C(\C)C(C)C.CN[S-]  56.0 ± 2.1
OC(=S)OC1NCCO1>>C1=[NH+]CCO1.[O-]C(O)=S  5.2 ± 0.6
C/C=N/C(N)(Cl)OC>>C/C=N/C(=[NH2+])OC.[Cl-]  7.8 ± 0.6
N[C@@H](O)[C@@](N)(Br)[C@@H]1CC=N1>>N[C@@H](O)C(=[NH2+])[C@@H]1CC=N1.[Br-]  24.6 ± 0.7